Isomers, calculated energies in kcal/mol (gas phase, electronic energies; best shapes found)

isomer,energy
N=C[C@H](Cl)[C@@H](Cl)C(O)O,0.0
O=CONCC(Cl)CCl,25.0 ± 0.7
O[C@@H]1ONC[C@H](Cl)[C@H]1Cl,25.6 ± 0.7
O=C[C@H](Cl)[C@@H](Cl)CNO,35.3 ± 0.7
[O-][NH2+]CC(Cl)/C(Cl)=C/O,57.3 ± 0.7

isomer,energy
C#CC1=C(C)CC1=C,0.0
C=C=C1C(=C)CC1=C,3.2 ± 0.3
C#CC(=C=C)C(=C)C,8.1 ± 0.3
C#CCC(=C)C#CC,8.6 ± 0.3
C#CCC(=C)C=C=C,9.9 ± 0.3
C=C[C@]12C(=C)[C@H]1C2=C,21.3 ± 0.3
C=C1CC2=C1C(=C)C2,30.5 ± 0.3

isomer,energy
O=CC1=C(F)CCC1,0.0
O=C1[C@@H]2CCC[C@]12F,26.6 ± 0.6
F[C@@]12[C]O[C@@H]1CCC2,65.7 ± 0.6
FC1=C2OC2CCC1,73.4 ± 0.6

isomer,energy
C[C@@H](F)[C@H]1CCOC1,0.0
C=C[C@@H](CO)[C@@H](C)F,8.6 ± 0.6
C[C@@H](F)[C@@H]1CO[C@@H]1C,15.4 ± 0.6